Calculated relative energies of isomers, kJ/mol (gas phase, no zero-point energy; best shapes found; machine-learned potential, ±3 kJ/mol)

CC(=O)SC(C)Cl < CC(=S)OC(C)Cl < CC(=S)OCCCl
0, 39, 51

CC1(C(=N)F)NC=PC1=O < CC1(C(=N)F)N=CP=C1O < CC1(C(=N)F)N=CPC1=O < C/C(=N\C=P/C=O)C(=N)F < C/C(=N/C=P\C=O)C(=N)F < CC(=C=N)/N=C\PC(=O)F
0, 35, 45, 129, 138, 148